Calculated reactions, lowest barriers found (electronic energies, gas phase; products apart; from a machine-learned potential, ±0.6 kcal/mol)

Reactant: CC(=N)OC(=O)CF
Product: CC#N.O=C(O)CF
Reaction energy: +0.3 kcal/mol
Barrier: 21.6 kcal/mol

Reactant: CC(=N)OC(=O)CF
Product: CC(N)=O.O=C=CF
Reaction energy: +30.4 kcal/mol
Barrier: 40.1 kcal/mol

Reactant: CC(=N)OC(=O)CF
Product: CC(=N)O/C(O)=C\F
Reaction energy: +19.4 kcal/mol
Barrier: 77.0 kcal/mol